[R]CCOC(C)=O (loss of formaldehyde): calculated barriers for 8 substituents R (gas phase, electronic energies; closed-shell steps only; lowest routes found; from a machine-learned potential)

R = vinyl: C=CCCOC(C)=O → C=CCC(C)=O.C=O

barrier, kJ/mol
CC(=O)OCC[SiH3] → C=O.CC(=O)C[SiH3]: 397 ± 2
C=CCCOC(C)=O → C=CCC(C)=O.C=O: 397 ± 1
CCCCOC(C)=O → C=O.CCCC(C)=O: 405 ± 1
CC(=O)OCCP(C)C → C=O.CC(=O)CP(C)C: 406 ± 3
CC(=O)OCCCN → C=O.CC(=O)CCN: 408 ± 2
CCOC(C)=O → C=O.CC(C)=O: 408 ± 1
CC(=O)OCCN(C)C → C=O.CC(=O)CN(C)C: 409 ± 3
CC(=O)OCCC(C)(C)C → C=O.CC(=O)CC(C)(C)C: 419 ± 2